Computed activation energies (electronic energies, gas phase; closed-shell steps only)

reactant: O=C1CCC2=CC12F
product: O=C1CCC2=C1C2F
barrier: 55 ± 1 kcal/mol

reactant: O=C1CCC2=CC12F
product: F.O=C1CC=C2C=C12
barrier: 57 ± 1 kcal/mol

reactant: O=C1CCC2=CC12F
product: OC1=CCC2=CC12F
barrier: 73 ± 1 kcal/mol


reactant: CCC(O)(OC)P1CC1
product: CCC(=O)P1CC1.CO
barrier: 41 ± 1 kcal/mol

reactant: CCC(O)(OC)P1CC1
product: C1CP1.CCC(=O)OC
barrier: 62 ± 1 kcal/mol

reactant: CCC(O)(OC)P1CC1
product: CC/C(OC)=P\CCO
barrier: 65 ± 1 kcal/mol

reactant: CCC(O)(OC)P1CC1
product: C/C=C(\O)P1CC1.CO
barrier: 65 ± 1 kcal/mol

reactant: CCC(O)(OC)P1CC1
product: CC.COC(=O)P1CC1
barrier: 81 ± 1 kcal/mol


reactant: COC/[O+]=C(\C)c1ccccn1
product: C/[O+]=C(\C)c1ccccn1.C=O
barrier: 65 ± 1 kcal/mol


reactant: CC(C)C1CCOC(Cl)=C1N
product: CC(C)[C@@H]1CC[C@]1(N)C(=O)Cl
barrier: 49 ± 2 kcal/mol

reactant: CC(C)C1CCOC(Cl)=C1N
product: CC(C)[C@@H]1CCO[C@@]2(Cl)N[C@@H]12
barrier: 83 ± 1 kcal/mol